Computed barriers and reaction energies (gas phase, no zero-point energy; relative to separate molecules; products apart, ions in contact)

reactant: CCC(F)C1=C[CH2:1][O:2]1
product: CCC(F)C(C=[CH2:1])=[O:2]
bonds: broken C1–O2
barrier: 112 ± 2 kJ/mol
reaction energy: -113 ± 2 kJ/mol

reactant: C[CH2:1][CH:2](C1=CCO1)[F:3]
product: C/[CH:1]=[CH:2]/C1=CCO1.[FH:3]
bonds: broken C1–H4, C2–F3; formed F3–H4
barrier: 251 ± 2 kJ/mol
reaction energy: 33 ± 2 kJ/mol

reactant: CCC(F)C1=[CH:1][CH2:2]O1
product: CCC(F)C1=[O+][CH-:2][CH2:1]1
bonds: broken C2–H3; formed C1–H3
barrier: 272 ± 2 kJ/mol
reaction energy: 179 ± 2 kJ/mol

reactant: CCC(F)[C:1]1=[CH:2][CH2:3][O:4]1
product: CCC(F)[C:1]#[CH:2].[CH2:3]=[O:4]
bonds: broken C1–O4, C2–C3
barrier: 340 ± 2 kJ/mol
reaction energy: 94 ± 2 kJ/mol

reactant: CC[CH:1]([F:2])[C:3]1=CC[O:4]1
product: CC[CH:1]1[C:3]([F:2])=CC[O:4]1
bonds: broken C1–F2, C3–O4; formed C1–O4, F2–C3
barrier: 367 ± 2 kJ/mol
reaction energy: -85 ± 2 kJ/mol


reactant: CBC#C[CH2:2]/N=C(/C)C=[CH2:1]
product: CBC#C/[CH:2]=N\C(C)=C/[CH3:1]
bonds: broken C2–H3; formed C1–H3
barrier: 146 ± 3 kJ/mol
reaction energy: -17 ± 3 kJ/mol

reactant: CBC#C[CH2:4]/N=[C:3](/C)[CH:2]=[CH2:1]
product: CBC#C/[CH:4]=N\[C:3]1(C)[CH2:1][CH2:2]1
bonds: broken C4–H5; formed C1–C3, C2–H5
barrier: 203 ± 3 kJ/mol
reaction energy: 30 ± 3 kJ/mol

reactant: C=C/[C:1](C)=N\[CH2:2][C:3]#[C:4]BC
product: C=C[C:1]1(C)N=[CH:2][CH:3]=[C:4]1BC
bonds: broken C2–H5; formed C1–C4, C3–H5
barrier: 224 ± 3 kJ/mol
reaction energy: -127 ± 3 kJ/mol

reactant: CB[C:4]#C[CH2:3]/N=C(/C)[CH:2]=[CH2:1]
product: CB[C:4]1=C=[CH:3]N=C(C)[CH:2]1[CH3:1]
bonds: broken C3–H5; formed C1–H5, C2–C4
barrier: 239 ± 9 kJ/mol
reaction energy: 33 ± 3 kJ/mol

reactant: CBC#[C:3][CH2:2]/N=C(/C)C=[CH2:1]
product: CBC#[C:3][CH2:1]/C=C(\C)N=[CH2:2]
bonds: broken C2–C3; formed C1–C3
barrier: 296 ± 9 kJ/mol
reaction energy: 3 ± 3 kJ/mol


reactant: C(=[CH2:3])[OH:4].SC[C:1]#[N:2]
product: SC[C:1](=[NH:2])[CH2:3]C=[O:4]
bonds: broken O4–H5; formed C1–C3, N2–H5
barrier: 94 ± 2 kJ/mol
reaction energy: -76 ± 2 kJ/mol

reactant: N#CC[SH:1].O[CH:3]=[CH2:2]
product: N#CC[S:1][CH:3](O)[CH3:2]
bonds: broken S1–H4; formed S1–C3, H4–C2
barrier: 164 ± 2 kJ/mol
reaction energy: -102 ± 2 kJ/mol

reactant: C=C[OH:3].SC[C:1]#[N:2]
product: C=C[O:3][C:1](CS)=[NH:2]
bonds: broken O3–H4; formed C1–O3, N2–H4
barrier: 214 ± 2 kJ/mol
reaction energy: -39 ± 2 kJ/mol

reactant: N#CC[SH:1].O[CH:3]=[CH2:2]
product: N#CC[S:1][CH2:2][CH2:3]O
bonds: broken S1–H4; formed S1–C2, H4–C3
barrier: 218 ± 2 kJ/mol
reaction energy: -89 ± 2 kJ/mol

reactant: N#C[CH2:1][SH:2].OC=[CH2:3]
product: N#C[CH2:1][CH2:3]C=[OH+].[SH-:2]
bonds: broken C1–S2; formed C1–C3
barrier: 239 ± 9 kJ/mol
reaction energy: 195 ± 9 kJ/mol

reactant: O[CH:4]=[CH2:3].SC[C:1]#[N:2]
product: O[CH:4]1[N:2]=[C:1](CS)[CH2:3]1
bonds: formed C1–C3, N2–C4
barrier: 251 ± 2 kJ/mol
reaction energy: -16 ± 2 kJ/mol